Calculated barriers (gas phase, electronic energies; closed-shell steps only; ±0.5 kcal/mol)

**C[C@]12O[C@H]1C2=S**

| product | barrier (kcal/mol) | kind |
|---|---|---|
| CC(=O)C=C=S | 20.4 |  |
| CC(=C=S)C=O | 21.4 |  |

* * *

**O=C(Cl)SC(=O)C=S**

| product | barrier (kcal/mol) | kind |
|---|---|---|
| O=C(C=S)OC(=S)Cl | 21.8 | [1,3] shift of a group |
| O=C(Cl)C=S.O=C=S | 24.5 |  |
| O=C(Cl)SC1SC1=O | 25.5 |  |
| O=C=CSOC(=S)Cl | 28.2 | [3,3] sigmatropic shift |
| O=C=C=S.OC(=S)Cl | 46.9 |  |

* * *

**C[C@H](O)[C@@H](Cl)CO**

| product | barrier (kcal/mol) | kind |
|---|---|---|
| C[C@H](O)[C@H](O)CCl | 59.1 |  |
| C/C=C\Cl.C=O.O | 70.6 |  |
| C=CC(Cl)CO.O | 72.7 | loss of water |
| C/C=C(/Cl)CO.O | 74.1 | loss of water |
| C=C(Cl)C(C)O.O | 76.3 | loss of water |

* * *

**C=C(C=O)CC=N**

| product | barrier (kcal/mol) | kind |
|---|---|---|
| [O-]/C=C1\CC=[NH+]C1 | 35.4 | ring closure (ring of 5) |
| C=C1C=CNC1O | 48.5 |  |
| C1=C2CNC(C2)O1 | 53.1 |  |
| C/C(=C/[O-])CC#[NH+] | 61.8 | [1,4] hydrogen shift |
| C#CC=O.C=CN | 68.1 |  |
| O=C=C1CCNC1 | 73.3 |  |

* * *

**CP/N=C(/C)N**

| product | barrier (kcal/mol) | kind |
|---|---|---|
| C/P=N/C(C)=N.[H][H] | 53.0 | loss of hydrogen |
| C.CC(=N)N=P | 59.2 | loss of methane |
| C=C(N)NPC | 61.5 | [1,3] hydrogen shift |
| C.CPN=C=N | 97.2 | loss of methane |

* * *

**CCC(N)(N)C(N)(S)Cl**

| product | barrier (kcal/mol) | kind |
|---|---|---|
| CCC(N)(N)C(N)=S.Cl | 10.3 | loss of hydrogen chloride |
| CCC(N)(N)C([NH3+])([S-])Cl | 33.1 | [1,3] hydrogen shift |
| CCC(N)(N)C(=N)Cl.S | 43.4 | loss of hydrogen sulfide |
| CCC(N)=[NH2+].NC=S.[Cl-] | 70.2 |  |

* * *

**C/C=C/ONC=C=O**

| product | barrier (kcal/mol) | kind |
|---|---|---|
| CC(C=O)C(=O)C=N | 10.5 | [3,3] sigmatropic shift |

* * *

**CC(C(F)=S)C(O)(O)CCN**

| product | barrier (kcal/mol) | kind |
|---|---|---|
| CC(C(=O)CCN)C(F)=S.O | 40.6 | loss of water |
| C=CC(O)(O)C(C)C(F)=S.N | 65.7 | loss of ammonia |
| CC(=C=S)C(O)(O)CCN.F | 68.6 | loss of hydrogen fluoride |
| CC(C(F)=S)/C(O)=C\CN.O | 73.5 | loss of water |
| CC(C(=O)O)C(F)=S.CCN | 90.4 |  |